Isomers by computed energy, kcal/mol (gas phase, no zero-point energy; best shapes found; machine-learned potential, ±0.6 kcal/mol)

isomer,energy
C#CCC(=O)NCC=C,0.0
C=CCOC1=NC(=C)C1,13.9
C#CCC(=N)OCC=C,17.1

isomer,energy
O=C/C(=N/Cl)OC(=O)F,0.0
O=C(F)OC1=NOC1Cl,28.4
O=C(F)OC1=CON1Cl,65.0

isomer,energy
C=C(C)CP(C)(C)=O,0.0
C=C(C)C=P(C)(C)O,32.5
C=C(C)CP(=C)(C)O,37.1

isomer,energy
C/C=C1\NCCC1=O,0.0
C/C=C1/CC(=O)CN1,2.8
C/C=C1\NC=CC1O,13.6
C=CC1=CC(O)CN1,13.9
C/C=C1\NC[C@@H]2O[C@H]12,27.2
C[C@@H]1[C@@H]2[C@H]3O[C@H]3CN21,43.4

isomer,energy
C[C@@]1(F)C(=O)C[C@H](Cl)OC1=O,0.0
C/C(F)=C1/CC(Cl)OC(=O)O1,4.2
C/C(F)=C(/CC(=O)Cl)OC=O,6.4
C/C(F)=C(/C=C/Cl)OC(=O)O,7.4
C=C(F)C(=O)CC(Cl)OC=O,14.5
C=C(F)[C@@]12C[C@@H](Cl)O[C@]1(O)O2,35.3

isomer,energy
C=C([SiH2]O)C(C)CP,0.0
C[SiH2]C(=O)C(C)CP,22.4
C[C@@H](CP)[C@@]1(O)C[SiH2]1,50.1